Dissociation, calculated reaction energy and barrier (gas phase, electronic energies; products in contact)

reaction energy, barrier in kJ/mol
C#CS[C@@](N)(NC)[C@H](C)C=C → C#C[S-].C=CC(C)/C(N)=[NH+]/C: +7 ± 3, 16 ± 3
CON[C@@]1(Cl)NC[C@@H]1Br → CONC1=[NH+]CC1Br.[Cl-]: +1 ± 3, 67 ± 3
CCCSSNC → CCC[S-].C[NH+]=S: +211 ± 9, 216 ± 9
C=C=C=C(C)ONP → C=C=C=C(C)[O-].[NH+]#[PH2]: +34 ± 9, 57 ± 3
CNC(=C=C(NC)SN)[SiH2]C → CNC(=C=C=[NH+]C)[SiH2]C.N[S-]: +203 ± 9, 212 ± 9
C=CN/N=C(\O)C(C)(N)Br → C=CN/N=C(\O)C(C)=[NH2+].[Br-]: -21 ± 3, 67 ± 3
C/N=C/N(C)O/C(C)=C(\C)N → C/N=C/[N-]C.CC(=[NH2+])C(C)=O: +48 ± 9, 58 ± 3
CC(Cl)(CCF)NCN → C/C(CCF)=[NH+]/CN.[Cl-]: +23 ± 3, 64 ± 3
C=C1SCC=CC1(Cl)NC → C=C1SCC=C/C1=[NH+]/C.[Cl-]: +11 ± 3, 69 ± 3